Calculated reactions, lowest barriers found (electronic energies, gas phase; relative to separate molecules; closed-shell steps only; from a machine-learned potential)

{"reactant": "NCOCON.O=NC1=CCS1", "reactions_kcal_mol": [{"product": "NCO[C@H](ON)[C@@H]1CS/C1=N/O", "barrier": 43.0, "reaction_energy": -45.1, "error": 2.2, "type": "addition"}]}